Loss of hydrogen chloride, calculated (gas phase, no zero-point energy; products apart; closed-shell steps only)

barrier, reaction energy in kcal/mol
NC1(N)CCNC(O)(Cl)C1>>Cl.NC1(N)CCNC(=O)C1  3.2 ± 0.7  -3.1 ± 0.7
CO/C(Cl)=C(/Cl)C=C(C)C>>C=C(C)C=C=C(Cl)OC.Cl  61.4 ± 0.7  28.9 ± 0.7
Cl[C@@H]1NN[C@@H]1Br>>BrC1C=NN1.Cl  35.8 ± 0.5  12.2 ± 0.4
CC(C)[C@@H](S)[C@H](O)Cl>>CC(C)C(S)C=O.Cl  33.7 ± 0.6  12.4 ± 0.6
C=CC(CCl)OC/C=C/C(=C)C>>C=CC(=C)OC/C=C/C(=C)C.Cl  60.4 ± 0.8  9.4 ± 0.8
C=NNC(Cl)CO>>C/N=[NH+]\C=C/[O-].Cl  56.4 ± 0.7  15.7 ± 0.5
CC(=O)[C@@H]1C[C@@]1(S)Cl>>CC(=O)C1CC1=S.Cl  51.1 ± 0.6  21.0 ± 0.6
C[C@@H](O)C[C@@](C)(Cl)[SiH2]Cl>>C/C(CC(C)O)=[SiH]\Cl.Cl  71.3 ± 2.1  43.2 ± 0.6
C[C@@]1(O)CC[C@@]1(Cl)ON>>CC1(O)CC=C1ON.Cl  36.0 ± 0.6  26.0 ± 0.6
C[C@@]1(Cl)C[C@]12C(=S)O[C@@H]2F>>C=C1C[C@]12C(=S)O[C@@H]2F.Cl  70.4 ± 0.7  28.5 ± 0.7
C[C@@]1(Cl)C[C@]12C(=S)O[C@@H]2F>>CC1=C[C@]12C(=S)O[C@@H]2F.Cl  77.0 ± 0.7  33.1 ± 0.7
NC1(N)[C@H](CCl)[C@@H]1F>>C=CC(F)C(=N)N.Cl  25.6 ± 0.6  -5.1 ± 0.6